[1,3] shift of a group, calculated (gas phase, electronic energies; closed-shell steps only; from a machine-learned potential)

reaction energy, barrier in eV
N#CC1=C(O)SCOCC1>>N#CC1(C(O)=S)CCOC1  -0.23 ± 0.03  2.23 ± 0.03
N=C=NC(N)CON>>N#CNC(N)CON  -0.18 ± 0.02  1.60 ± 0.02
N#C[C@@H]1CCN[C@H]1CCO>>OCCC1N=C=CCCN1  1.88 ± 0.03  2.93 ± 0.03
CC#CC[SiH2]N>>C=C=C(C)[SiH2]N  0.03 ± 0.02  1.69 ± 0.02
C=C1OCN1CC(C)C>>CC(C)C/N=C1/CCO1  -0.68 ± 0.03  2.82 ± 0.09
COC(=S)OCF>>CSC(=O)OCF  -0.77 ± 0.02  2.30 ± 0.02